Easiest reactions found, calculated (electronic energies, gas phase; reactants and products apart)

reaction, reaction energy, barrier (kJ/mol)
OC(S)CCl>>O.S=CCCl,+62 ± 1,168 ± 1
OC(S)CCl>>OC(Cl)CS,-19 ± 1,200 ± 2
OC(S)CCl>>O=CCCl.S,+59 ± 1,214 ± 1
OC(S)CCl>>C=C(O)S.Cl,+65 ± 1,278 ± 2
OC(S)CCl>>O/C=C/Cl.S,+95 ± 1,280 ± 1
OC(S)CCl>>CCl.OC=S,+45 ± 2,331 ± 2
C=C(C)O/C(O)=C\N>>CC(C)=O.NC=C=O,+20 ± 2,131 ± 2
C=C(C)O/C(O)=C\N>>CC1(C)OC1(O)C=N,-22 ± 2,184 ± 2
C=C(C)O/C(O)=C\N>>C=C=C.NCC(=O)O,+21 ± 2,209 ± 2
C=C(C)O/C(O)=C\N>>C=C(C)O.NC=C=O,+66 ± 2,212 ± 2
C=C(C)O/C(O)=C\N>>C=C(C)C(N)C(=O)O,-134 ± 2,265 ± 2
CCC1=C(F)S1.O=C1C=CN1S>>CCC1=[S+][C@]1(F)[C@H]1C=C([O-])N1S,-53 ± 9,40 ± 4